Computed reactions and their energies (gas phase, no zero-point energy; products apart; ±3 kJ/mol)

From BCN(/C=C/O)C(=C)F

| product | reaction energy (kJ/mol) |
|---|---|
| C=C(F)[N+]1(/C=C/O)[BH2-]C1 | -17 |
| C=C(F)N1CBC1CO | -16 |
| BCN(CC=O)C(=C)F | -22 |
| BC/N=C(\C)F.C#CO | 137 |